Isomers, calculated energies in kJ/mol (gas phase, no zero-point energy; best shapes found; ±2 kJ/mol)

isomer,energy
NOc1sccc1Cl,0
NOC1(Cl)C=CC1=S,137
NOC1=C(Cl)[C@H]2S[C@@H]12,203
[O-][NH2+]C1C=C(Cl)C1=S,216
NO[C@@]12S[C@@H]1C=C2Cl,219